Isomers by computed energy, kJ/mol (gas phase, electronic energies; best shapes found; from a machine-learned potential)

| isomer | energy |
|---|---|
| CC1(O)COCC1=O | 0 |
| COCC(=O)C(C)=O | 43 ± 1 |
| CC1(O)COC=C1O | 46 ± 1 |
| C[C@@]12COC[C@]1(O)O2 | 72 ± 1 |
| C[C@@]1(O)CO[C@@H]2O[C@@H]21 | 73 ± 1 |

---

| isomer | energy |
|---|---|
| C=C1OCCC(=O)CC1=N | 0 |
| C=C1CCC(=N)C(=O)CO1 | 18 ± 3 |
| C=C1CCOC(=C=N)CO1 | 156 ± 3 |
| C=CC(=C)OCC(O)=C=N | 177 ± 3 |
| C=C1CCOC2(C=N2)CO1 | 189 ± 3 |
| C=C=CCOC(=C=N)CO | 258 ± 3 |

---

| isomer | energy |
|---|---|
| C/[O+]=C(\O)CCO | 0 |
| C[OH+]C(=O)CCO | 74 ± 1 |
| CC[OH+]C(=O)OC | 105 ± 1 |

---

| isomer | energy |
|---|---|
| COC(=O)C/C=N\S | 0 |
| C=CNSC(=O)OC | 13 ± 2 |
| COC1(O)CC=NS1 | 27 ± 2 |
| COC(=O)CCN=S | 71 ± 9 |